Computed activation energies (gas phase, no zero-point energy; ±0.6 kcal/mol)

**C[C@@H]1NC[C@@](C)(N)NC1=O**
  CC1=NC(=O)C(C)NC1.N   barrier 51 kcal/mol  (loss of ammonia)
  C=C(N)CNC(C)C(=N)O   barrier 54 kcal/mol
  C=C(N)CNC(C)C(N)=O   barrier 60 kcal/mol
  C.CC1NCC(=N)NC1=O   barrier 98 kcal/mol  (loss of methane)

**CC(O)(F)OC(N)=S**
  CC(=O)F.NC(=O)S   barrier 16 kcal/mol
  CC(=O)F.NC(O)=S   barrier 45 kcal/mol
  CC(=O)OC(N)=S.F   barrier 45 kcal/mol  (loss of hydrogen fluoride)
  CC(O)(F)OC(=N)S   barrier 48 kcal/mol  ([1,3] hydrogen shift)

**CC(=O)OCC(=O)Br**
  CC1(O)OC=C(Br)O1   barrier 51 kcal/mol
  Br.CC(=O)OC=C=O   barrier 53 kcal/mol  (loss of hydrogen bromide)
  CC(=O)OC(=O)CBr   barrier 59 kcal/mol
  C=C1OCC(O)(Br)O1   barrier 66 kcal/mol
  C=C(O)OCC(=O)Br   barrier 78 kcal/mol  ([1,3] hydrogen shift)
  CC(=O)O/C=C(/O)Br   barrier 78 kcal/mol  ([1,3] hydrogen shift)
  C[C]O.O=CC(=O)Br   barrier 99 kcal/mol